Isomers by computed energy, kcal/mol (gas phase, electronic energies; best shapes found; ±0.6 kcal/mol)

C=C/N=C(\F)Cl  0
FC1=NCC1Cl  5
FC1CN=C1Cl  10
C=N/C=C(/F)Cl  10
F[C@@]1(Cl)[C@H]2CN21  31

---

CC/C(C)=C(/N)CF  0
C/C=C(/C)C(F)CN  2
C/C=C(\C)C(N)CF  4
CCC(C)(N)/C=C\F  5
CC[C@@]1(C)[C@H](F)[C@@H]1N  14

---

FC(F)(F)CC(Cl)c1cccs1  0
FC(F)(F)C/C(Cl)=C1/C=CCS1  13
FC(F)(F)C/C=C1/SC=CC1Cl  16
FC(F)(F)[C@@H]1[C@@H](Cl)[C@@]12C=CCS2  31
FC(F)(F)[C@@H]1[C@H](Cl)[C@@]12C=CCS2  35
FC(F)(F)CC(Cl)=C=C/C=C\S  49

---

C=C=C1CCSCC1C  0
C=C=C(CCS)C(=C)C  17
C=C=C(C=C)C(C)CS  19
C=C=C(CC=S)C(C)C  19
C=CCSCCC#CC  22